Computed activation energies (gas phase, electronic energies; closed-shell steps only)

Reactions of CC1CCCPC(N)=N1
1. CC1CCCPC(=N)N1; barrier 45.4 ± 0.6 kcal/mol  ([1,3] hydrogen shift)
2. CC1CCCP=C(N)N1; barrier 54.5 ± 0.6 kcal/mol  ([1,3] hydrogen shift)
3. CC1CCCP=C([NH3+])[N-]1; barrier 55.3 ± 0.6 kcal/mol  ([1,3] hydrogen shift)
4. C.NC1=PCCCC=N1; barrier 73.5 ± 0.6 kcal/mol  (loss of methane)
5. C=CCPC(N)/N=C\C; barrier 77.7 ± 0.7 kcal/mol
6. CC(CCCP)N=C=N; barrier 78.5 ± 0.6 kcal/mol
7. C/C=N\C(N)=P/CCC; barrier 79.8 ± 0.6 kcal/mol
8. CCC/C(C)=N/C(N)=P; barrier 80.9 ± 2.1 kcal/mol

* * *

Reactions of CCO[C@@H]1CCCC[C@H]1S
1. CCO.SC1=CCCCC1; barrier 74.0 ± 0.7 kcal/mol  (loss of ethanol)
2. CCOC1C=CCCC1.S; barrier 75.2 ± 0.8 kcal/mol  (loss of hydrogen sulfide)
3. CCOC1=CCCCC1.S; barrier 75.9 ± 0.8 kcal/mol  (loss of hydrogen sulfide)

* * *

Reactions of CC(=N)/C(C)=C\CO
1. C/C(N)=C(C)/C=C/O; barrier 33.1 ± 0.6 kcal/mol  ([1,5] hydrogen shift)
2. C/C(N)=C(\C)C1CO1; barrier 34.0 ± 0.6 kcal/mol
3. C=C=C(C)C(C)=N.O; barrier 76.5 ± 0.6 kcal/mol  (loss of water)
4. C.CC1=CCOC1=N; barrier 85.7 ± 0.6 kcal/mol  (loss of methane)
5. C.CC(=C=N)/C=C/O; barrier 88.8 ± 0.6 kcal/mol  (loss of methane)